Computed reactant, transition state and product (electronic energies, gas phase; machine-learned potential, ±0.03 eV)

NC12CC(=O)ON(C1)C(=S)O2 → [NH2+]=C1CC(=O)ON(C([O-])=S)C1 (ring opening)

17
reactant, positions in Å
N 1.8 -0.7 -0.9
C 0.6 -0.3 -0.3
C 0.0 1.0 -0.9
C -1.1 1.5 -0.1
O -1.7 2.5 -0.5
O -1.5 1.0 1.1
N -0.9 -0.3 1.4
C 0.6 -0.2 1.2
C -1.3 -1.3 0.4
S -2.7 -2.1 0.5
O -0.4 -1.4 -0.5
H 2.2 -1.6 -0.5
H 1.8 -0.7 -1.9
H 0.8 1.7 -0.9
H -0.3 0.8 -1.9
H 1.0 0.7 1.6
H 1.0 -1.1 1.7

17
transition state, 1.00 eV above the reactant
N 1.5 -1.0 -0.8
C 0.8 -0.1 -0.2
C 0.4 1.2 -0.8
C -1.0 1.6 -0.3
O -1.5 2.5 -0.8
O -1.4 1.1 0.9
N -1.0 -0.2 1.3
C 0.4 -0.3 1.2
C -1.5 -1.2 0.3
S -1.9 -2.7 1.0
O -1.3 -0.8 -0.8
H 1.6 -1.9 -0.4
H 1.6 -0.9 -1.8
H 1.1 1.9 -0.5
H 0.3 1.1 -1.9
H 0.9 0.5 1.8
H 0.7 -1.2 1.6

17
product, 0.63 eV relative to the reactant
N 1.2 -1.2 -0.7
C 0.9 -0.1 -0.1
C 0.6 1.1 -0.8
C -0.8 1.7 -0.4
O -1.2 2.7 -0.9
O -1.3 1.2 0.7
N -1.0 -0.1 1.1
C 0.5 -0.2 1.4
C -1.5 -1.1 0.1
S -1.2 -2.7 0.6
O -2.1 -0.6 -0.9
H 1.0 -2.1 -0.2
H 1.2 -1.2 -1.7
H 1.3 1.9 -0.5
H 0.6 1.0 -1.9
H 0.8 0.7 1.9
H 0.7 -1.1 1.8

Bond lengths, start to saddle to product (Å; atoms in order): C2–O11 1.49, 2.30, 3.11